Easiest reactions found, calculated (gas phase, no zero-point energy; relative to separate molecules; products apart, ions in contact; closed-shell steps only)

reactant: CCN1CN=C(OC)C1
product: CCN1CC(=O)N(C)C1
reaction energy: -17.8 ± 0.6 kcal/mol
barrier: 61.0 ± 0.6 kcal/mol

reactant: CCN1CN=C(OC)C1
product: C=NC(/C=N/CC)OC
reaction energy: 23.0 ± 0.6 kcal/mol
barrier: 68.0 ± 0.6 kcal/mol

reactant: CCN1CN=C(OC)C1
product: C=NC(C/N=C/C)OC
reaction energy: 19.8 ± 0.6 kcal/mol
barrier: 75.1 ± 0.7 kcal/mol

reactant: CCN1CN=C(OC)C1
product: CC[NH+]1C=N[C-](OC)C1
reaction energy: 54.9 ± 0.6 kcal/mol
barrier: 76.6 ± 0.6 kcal/mol

* * *

reactant: CC(Cl)C#CC#CF
product: C=CC#CC#CF.Cl
reaction energy: 15.3 ± 0.6 kcal/mol
barrier: 55.8 ± 0.6 kcal/mol

reactant: CC(Cl)C#CC#CF
product: FC=C=C=C1CC1Cl
reaction energy: 2.6 ± 0.6 kcal/mol
barrier: 75.2 ± 0.6 kcal/mol

* * *

reactant: C=C1OCCC2=COC12CF
product: C=C1OCCC(C=O)=C1CF
reaction energy: -33.9 ± 0.8 kcal/mol
barrier: 19.9 ± 0.8 kcal/mol

reactant: C=C1OCCC2=COC12CF
product: C=CC1=COC1(CF)C(C)=O
reaction energy: -12.2 ± 0.8 kcal/mol
barrier: 64.3 ± 0.8 kcal/mol

* * *

reactant: C/C(Br)=N/C(C)(CO)CO
product: Br.CC1=NC(C)(CO)CO1
reaction energy: -6.5 ± 0.7 kcal/mol
barrier: 18.4 ± 0.8 kcal/mol

reactant: C/C(Br)=N/C(C)(CO)CO
product: C/C(CO)=N\C(C)Br.C=O
reaction energy: 19.6 ± 0.7 kcal/mol
barrier: 56.5 ± 0.7 kcal/mol

reactant: C/C(Br)=N/C(C)(CO)CO
product: C[C@@]1(CO)CO[C@](C)(Br)N1
reaction energy: -11.7 ± 0.7 kcal/mol
barrier: 69.5 ± 0.7 kcal/mol

reactant: C/C(Br)=N/C(C)(CO)CO
product: C=C(Br)NC(C)(CO)CO
reaction energy: 9.4 ± 0.7 kcal/mol
barrier: 72.0 ± 0.7 kcal/mol

* * *

reactant: CCPNC.CN1ON=C1O
product: CCPNC.CN1ONC1=O
reaction energy: -12.4 ± 0.8 kcal/mol
barrier: 1.1 ± 0.8 kcal/mol

* * *

reactant: [O-]/C(=C/O[SiH3])CS
product: [O-]/C(=C\S)C(O)[SiH3]
reaction energy: 12.7 ± 0.5 kcal/mol
barrier: 35.3 ± 0.5 kcal/mol

reactant: [O-]/C(=C/O[SiH3])CS
product: O=C1COC1[SiH3].[SH-]
reaction energy: 38.0 ± 0.5 kcal/mol
barrier: 55.0 ± 0.5 kcal/mol

reactant: [O-]/C(=C/O[SiH3])CS
product: [O-]/C(=C/[SiH2]O)CS
reaction energy: -33.9 ± 0.5 kcal/mol
barrier: 59.9 ± 2.1 kcal/mol

* * *

reactant: OC/N=C\B(O)CO
product: C=O.N=CB(O)CO
reaction energy: 14.4 ± 0.6 kcal/mol
barrier: 47.3 ± 0.6 kcal/mol

* * *

reactant: CC(C)C(C)N(C)CS
product: CC(C)C(C)[NH+](C)C[S-]
reaction energy: 17.5 ± 0.6 kcal/mol
barrier: 29.7 ± 0.6 kcal/mol

reactant: CC(C)C(C)N(C)CS
product: C=CC(C)C.CNCS
reaction energy: 19.4 ± 0.6 kcal/mol
barrier: 69.9 ± 0.6 kcal/mol

* * *

reactant: C=C[C@@]1(C)C[C@H]2[C@H](C)N[C@H]21
product: C/C=C(\C)C[C@@H]1C=N[C@H]1C
reaction energy: -9.3 ± 0.7 kcal/mol
barrier: 43.8 ± 0.7 kcal/mol

reactant: C=C[C@@]1(C)C[C@H]2[C@H](C)N[C@H]21
product: C=CC(=C)C.CC1C=CN1
reaction energy: 21.4 ± 0.7 kcal/mol
barrier: 70.4 ± 2.1 kcal/mol

* * *

reactant: C=C1C(=O)C1N.OC(=S)C1C=C1
product: N[C@@H]1C2=C1O[C@@](O)(C1C=C1)SC2
reaction energy: -4.8 ± 0.8 kcal/mol
barrier: 21.1 ± 0.8 kcal/mol

* * *

reactant: SC1=NCNO1
product: S=C1NCNO1
reaction energy: -8.0 ± 0.4 kcal/mol
barrier: 34.6 ± 0.4 kcal/mol

reactant: SC1=NCNO1
product: O=C(S)N1CN1
reaction energy: -2.3 ± 0.4 kcal/mol
barrier: 42.1 ± 2.0 kcal/mol

reactant: SC1=NCNO1
product: ONCN=C=S
reaction energy: -1.4 ± 0.4 kcal/mol
barrier: 46.2 ± 0.4 kcal/mol

* * *

reactant: COC1(C)C=CCC1
product: C=O.CC1=CCCC1
reaction energy: 10.7 ± 0.3 kcal/mol
barrier: 46.3 ± 0.4 kcal/mol

reactant: COC1(C)C=CCC1
product: CC1=CC=CC1.CO
reaction energy: 12.8 ± 0.3 kcal/mol
barrier: 58.1 ± 0.3 kcal/mol

reactant: COC1(C)C=CCC1
product: C=C1C=CCC1.CO
reaction energy: 15.3 ± 0.3 kcal/mol
barrier: 62.2 ± 0.3 kcal/mol

reactant: COC1(C)C=CCC1
product: COC1C=C(C)CC1
reaction energy: -0.6 ± 0.3 kcal/mol
barrier: 65.1 ± 0.4 kcal/mol

reactant: COC1(C)C=CCC1
product: C.COC1=CC=CC1
reaction energy: 14.5 ± 0.3 kcal/mol
barrier: 73.5 ± 0.3 kcal/mol